Calculated barriers (gas phase, no zero-point energy; relative to separate molecules; closed-shell steps only; machine-learned potential)

F[CH:1]1[CH2:2][N:3]=C=C[O:4]1 → C(C=[O:4])#[N:3].F[CH:1]=[CH2:2] (retro-[4+2] cycloaddition): broken C1-O4, C2-N3; barrier 27.2 ± 0.5 kcal/mol

FC1O[CH:3]=C=[N:2][CH2:1]1 → F[C@@H]1O[C@H:3](C#[N:2])[CH2:1]1 ([1,3] shift of a group): broken C1-N2; formed C1-C3; barrier 27.8 ± 2.1 kcal/mol

F[CH:1]1[CH2:2]N=C=[CH:3][O:4]1 → C(N=[CH2:2])#[CH:3].F[CH:1]=[O:4] (retro-[4+2] cycloaddition): broken C1-C2, C3-O4; barrier 35.2 ± 0.6 kcal/mol

C1=CO[CH:2]([F:1])[CH2:3]N=1 → C1=CO[CH:2]=[CH:3]N=1.[FH:1] (loss of hydrogen fluoride): broken F1-C2, C3-H4; formed F1-H4; barrier 66.5 ± 0.5 kcal/mol

C1N=N[C:1]2=[N:2]C12.C1NNC([OH:3])N1 → C1NN[C@H]([O:3][C@@:1]23N=NC[C@@H]2[NH:2]3)N1 (addition): broken O3-H4; formed C1-O3, N2-H4; barrier 27.7 ± 0.9 kcal/mol

C1C2C(=[N:2]2)N=[N:1]1.OC1NCN[NH:3]1 → O[C@@H]1NCN[N:3]1[N:1]1C[C@H]2C(=N1)[NH:2]2 (addition): broken N3-H4; formed N1-N3, N2-H4; barrier 49.6 ± 0.8 kcal/mol

CC[SiH](C)[O:1][C:2](C)(CC)[CH3:3] → CC[C:2](C)=[CH2:3].CC[SiH](C)[OH:1] (fragmentation): broken O1-C2, C3-H4; formed O1-H4; barrier 62.5 ± 0.7 kcal/mol

CC[SiH](C)[O:1][C:2](C)(C)[CH2:3]C → CC[SiH](C)[OH:1].C[C:2](C)=[CH:3]C (fragmentation): broken O1-C2, C3-H4; formed O1-H4; barrier 63.7 ± 0.7 kcal/mol

CCC(C)(C)O[SiH:2]([CH2:1]C)[CH3:3] → CCC(C)(C)O/[SiH:2]=[CH:1]/C.[CH4:3] (loss of methane): broken C1-H4, Si2-C3; formed C3-H4; barrier 93.3 ± 0.7 kcal/mol

CC[SiH](C)O[C:1](CC)([CH3:2])[CH3:3] → CC[SiH](C)O[C:1](CC)=[CH2:2].[CH4:3] (loss of methane): broken C1-C3, C2-H4; formed C3-H4; barrier 112.5 ± 0.7 kcal/mol